Substituent effects on [R]C=C=C with acetaldehyde enolate (addition), computed (electronic energies, gas phase; relative to the pair in contact; lowest routes found)

R = oxiranyl: C=C=CC1CO1.C=C[O-] → C=COC/[C-]=C/C1CO1

barrier, kcal/mol
C=C=CC1CO1.C=C[O-] → C=COC/[C-]=C/C1CO1: 21.5 ± 0.4
C=C=Cc1ccco1.C=C[O-] → C=COC/[C-]=C/c1ccco1: 18.1 ± 0.5
C=C=CCN.C=C[O-] → C=COC/[C-]=C/CN: 23.4 ± 0.6
C=C=C.C=C[O-] → C=[C-]COC=C: 22.9 ± 0.2
C#CC=C=C.C=C[O-] → C#C/C=[C-]/COC=C: 15.4 ± 0.3
C=C=CCF.C=C[O-] → C=COC/[C-]=C/CF: 18.4 ± 0.6
C=C=CCC#N.C=C[O-] → C=COC/[C-]=C/CC#N: 28.6 ± 0.7